Isomers by computed energy, eV (gas phase, electronic energies; best shapes found; ±0.02 eV)

C=C1COC(C)(F)C1 < C=C1COCC1(C)F < C=C(CO)/C(C)=C/F < C=C(CO)C(=C)CF < C=C1COC1(C)CF
0.00, 0.54, 0.86, 1.00, 1.35

CC(COCN)N=C=O < NCOCCCN=C=O < NCOCC1CN=CO1 < NCOCC1COC=N1 < NCO/C=C/C/N=C\O < NCOCC1CN1C=O < [CH2-]/[N+](C=O)=C\COCN
0.00, 0.13, 0.60, 0.68, 1.11, 1.36, 2.52

C=C(NCN)C(N)=O < N/C(O)=C1/CNCN1 < C=NCC(=N)C(N)O < C=NC/C(N)=C(/N)O < [NH3+]/C([O-])=C1/CNCN1
0.00, 0.79, 0.89, 1.07, 1.62

C=C1CSCN1CCl < ClC12CCN1CSC2 < C=C(C=S)N(C)CCl
0.00, 0.11, 0.69

CC(=N)C(S)SN[SiH2]N < C[C@H]1N[SiH2]N(N)S[C@@H]1S < CC(=N)C(S)SN(N)[SiH3] < C=C(N)C(S)SN(N)[SiH3] < CC(=N)C(S)[SH+]N([NH-])[SiH3]
0.00, 0.93, 2.27, 2.47, 5.20

C/N=C(\[S-])[NH+]=O < CN1ONC1=S < CN1ON=C1S
0.00, 0.34, 0.53